Easiest reactions found, calculated (electronic energies, gas phase; relative to separate molecules; machine-learned potential)

{"reactant": "O=C(O)/C=C\\CCl.Oc1ccccc1", "reactions_kcal_mol": [{"product": "O=C1C=CC=C[C@H]1[C@H](CCCl)C(=O)O", "barrier": 37.0, "reaction_energy": -4.2, "error": 1.0, "type": "addition"}]}
{"reactant": "C#CC/C=C/CCl.Oc1ccccc1", "reactions_kcal_mol": [{"product": "C#CCC[C@H](CCl)[C@@H]1C=CC=CC1=O", "barrier": 36.5, "reaction_energy": -5.9, "error": 1.0, "type": "addition"}, {"product": "OC1=C[C@H]2C=C[C@@H]1C=C2C/C=C/CCl", "barrier": 40.2, "reaction_energy": -5.5, "error": 1.0, "type": "[4+2] cycloaddition"}]}
{"reactant": "Cl/C=C/CCl.Oc1ccccc1", "reactions_kcal_mol": [{"product": "O=C1C=CC=CC1C(CCl)CCl", "barrier": 34.8, "reaction_energy": -7.6, "error": 0.8, "type": "addition"}, {"product": "O=C1C=CC=C[C@H]1[C@H](Cl)CCCl", "barrier": 35.6, "reaction_energy": -8.3, "error": 0.8, "type": "addition"}, {"product": "OC1=C[C@H]2C=C[C@@H]1[C@H](CCl)[C@H]2Cl", "barrier": 36.7, "reaction_energy": -2.6, "error": 0.8, "type": "[4+2] cycloaddition"}, {"product": "O=C1C=CC=C[C@H]1[C@@H](Cl)CCCl", "barrier": 38.0, "reaction_energy": -9.1, "error": 0.8, "type": "addition"}]}
{"reactant": "CS/C=C\\CCl.Oc1ccccc1", "reactions_kcal_mol": [{"product": "CS[C@H](CCCl)[C@@H]1C=CC=CC1=O", "barrier": 33.5, "reaction_energy": -4.1, "error": 0.9, "type": "addition"}, {"product": "CSC[C@H](CCl)[C@@H]1C=CC=CC1=O", "barrier": 34.4, "reaction_energy": -5.8, "error": 0.9, "type": "addition"}, {"product": "CSCC(CCl)Oc1ccccc1", "barrier": 59.2, "reaction_energy": -15.3, "error": 0.9, "type": "addition"}, {"product": "CS[C@H](/C=C/Cl)[C@H]1C=CC=C[C@@H]1O", "barrier": 65.1, "reaction_energy": 15.3, "error": 2.3, "type": "addition"}]}